[1,3] hydrogen shift: 10 computed examples (electronic energies, gas phase; closed-shell steps only)

(reaction energy, barrier; eV)
- CS(=O)/C=C/Cl → C[S+](O)/[C-]=C/Cl: 1.52 ± 0.02, 2.18 ± 0.02
- C=NC(=O)CC(C)=O → C=N/C(O)=C\C(C)=O: 0.43 ± 0.02, 2.49 ± 0.02
- CCCC(=O)/N=C/CC#N → CCCC(=O)N/C=C/C#N: -0.50 ± 0.03, 2.61 ± 0.03
- COC(=O)CC(=O)/N=C/C(F)(F)F → COC(=O)/C=C(O)\N=C\C(F)(F)F: 0.45 ± 0.04, 2.61 ± 0.04
- C=NC(=O)CS(C)(=O)=O → C=N/C(O)=C\S(C)(=O)=O: 0.62 ± 0.03, 2.70 ± 0.03
- C=C/C=N/C(=O)COC(C)=O → C=C/C=N/C(O)=C\OC(C)=O: 0.75 ± 0.03, 3.03 ± 0.04
- NCC1N=C=CCC1=O → NCC1N=C=CC=C1O: 0.41 ± 0.03, 3.16 ± 0.03
- C/C=C(\CC)C(=O)C=N → C/C=C(\CC)C(O)=C=N: 1.01 ± 0.03, 3.18 ± 0.03
- C=NC(=O)CC1CCC1 → C=N/C(O)=C/C1CCC1: 0.55 ± 0.03, 3.18 ± 0.03
- CC1=NCC(C(C)(C)F)N1 → C=C1[N-]CC(C(C)(C)F)[NH2+]1: 2.40 ± 0.03, 3.45 ± 0.03